CCC=C=O with 9 partners: lowest calculated barriers found (gas phase, no zero-point energy; relative to separate molecules)

| partner | products | barrier (kcal/mol) | reaction energy (kcal/mol) |
|---|---|---|---|
| formaldehyde oxide | CC/C=C1\OCOO1 | -2.7 ± 0.3 | -54.1 ± 0.3 |
| ozone | CCC1OOOC1=O | 4.3 ± 0.3 | -73.2 ± 0.4 |
| boron trifluoride | CCC(B(F)F)C(=O)F | 14.0 ± 0.6 | +0.2 ± 0.6 |
| furan | CC/C=C1/O[C@@H]2C=C[C@H]1O2 | 24.1 ± 0.4 | +2.6 ± 0.4 |
| ammonia | CC/C=C(/N)O | 24.7 ± 0.4 | -14.0 ± 0.4 |
| methanol | CC/C=C(\O)OC | 29.9 ± 0.3 | -16.5 ± 0.3 |
| hydrogen sulfide | CCCC(=O)S | 33.8 ± 0.4 | -31.8 ± 0.4 |
| N,N-dimethylvinylamine | C/C=C\C(=O)CCN(C)C | 34.1 ± 0.7 | -25.1 ± 0.7 |
| pyridine | CC[C@@H]1C(=O)[C@H]2C=C[C@@H]1C=N2 | 39.5 ± 0.8 | -9.8 ± 0.8 |